Isomers by computed energy, kcal/mol (gas phase, no zero-point energy; best shapes found; ±0.4 kcal/mol)

| isomer | energy |
|---|---|
| COC(O)/C=C1\CCO1 | 0.0 |
| COC(O)C#CCCO | 7.4 |
| COC=C=C(O)CCO | 7.5 |

---

| isomer | energy |
|---|---|
| CC#C/C(=C/O)OCC | 0.0 |
| C=C=C=C(CO)OCC | 12.7 |
| CCOC1=C=C(C)OC1 | 13.0 |

---

| isomer | energy |
|---|---|
| C=c1ncoc1=C | 0.0 |
| C#C/N=C\CC=O | 37.2 |
| C#C/N=C\OC=C | 48.6 |
| C1=CC[C@H]2O[C@H]2N=1 | 53.7 |

---

| isomer | energy |
|---|---|
| C/C=N\C(C)=S | 0.0 |
| C=C/N=C(/C)S | 3.6 |
| C=CNC(=C)S | 12.1 |
| CC1(S)CC=N1 | 14.8 |
| C[C-]1N=CC[SH+]1 | 49.2 |